Calculated start, saddle point and product (gas phase, electronic energies; from a machine-learned potential, ±0.4 kcal/mol)

BrCCC(Br)Br → Br.Br/C=C/CBr (loss of hydrogen bromide)

Start (Å)
C -1.1 0.3 -0.7
C 0.3 0.5 -0.1
C 0.7 -0.5 0.8
Br -0.4 -0.7 2.4
Br -1.2 -1.4 -1.7
Br 2.6 -0.2 1.4
H -1.9 0.2 0.1
H -1.4 1.1 -1.4
H 1.0 0.6 -0.9
H 0.3 1.5 0.4
H 0.7 -1.5 0.4

Saddle point (Å), 57.2 kcal/mol above the start
C -1.0 0.0 -0.9
C 0.3 0.4 -0.2
C 0.8 -0.6 0.7
Br -0.6 0.9 2.7
Br -0.7 -1.3 -2.3
Br 2.6 -0.6 1.2
H -1.7 -0.4 -0.2
H -1.4 0.9 -1.4
H 1.0 0.9 -0.8
H -0.0 1.1 0.8
H 0.2 -1.4 1.1

Product (Å), 17.7 kcal/mol from the start
C -1.0 -0.2 -0.9
C 0.5 -0.0 -0.5
C 1.0 -0.7 0.5
Br -1.2 2.0 2.3
Br -1.0 -0.9 -2.7
Br 2.7 -0.5 1.2
H -1.5 -0.9 -0.3
H -1.5 0.7 -1.0
H 1.1 0.7 -1.0
H 0.0 1.4 1.9
H 0.4 -1.5 1.1

Bond lengths, start to saddle to product (Å; atoms in order): C2–H10 1.09, 1.21, 2.86; C3–Br4 1.94, 2.89, 3.93; Br4–H10 3.02, 1.99, 1.42